Calculated reaction energies (electronic energies, gas phase; products apart; closed-shell steps only; machine-learned potential, ±0.5 kcal/mol)

C/C([CH2:3][O:2]C=[CH2:1])=[CH:4]/P → CC(=[CH2:3])[CH:4](P)[CH2:1]C=[O:2] ([3,3] sigmatropic shift): broken O2–C3; formed C1–C4; ΔE = -16.1 kcal/mol

CC1C(=[O:1])/C1=[C:2](/F)Cl → C[C@@H]1C2=C1[C@:2](F)(Cl)[O:1]2 (ring closure (ring of 4)): formed O1–C2; ΔE = 59.6 kcal/mol

Cl[C@H:3]1C[C@@:2]1(Br)N=[NH:1] → Cl[CH:3]1C[C:2](Br)=N[NH:1]1 ([1,3] shift of a group): broken C2–C3; formed N1–C3; ΔE = -36.0 kcal/mol

Cl[C@@H:4]1[C@:2](Br)(N=[NH:1])[CH2:3]1 → Cl/[CH:4]=[CH:3]\[C:2](Br)=N/[NH2:1] (rearrangement): broken C2–C4, C3–H5; formed N1–H5; ΔE = -16.3 kcal/mol

N=N[C@:1]1([Br:2])[CH2:3][C@@H:4]1Cl → N=N/[C:1]([CH2:3][Br:2])=[CH:4]\Cl (rearrangement): broken C1–Br2, C3–C4; formed Br2–C3; ΔE = -8.9 kcal/mol

N=N[C@@:1]1([Br:2])[C@@H](Cl)[CH2:3]1 → N=N[C:1]1=[CH:3]C1Cl.[BrH:2] (loss of hydrogen bromide): broken C1–Br2, C3–H4; formed Br2–H4; ΔE = 44.1 kcal/mol

N=N[C@:1]1([Br:2])C[C@@H:3]1Cl → N=N[C:1]1=[C:3](Cl)C1.[BrH:2] (loss of hydrogen bromide): broken C1–Br2, C3–H4; formed Br2–H4; ΔE = 42.6 kcal/mol